Calculated relative energies of isomers, kcal/mol (electronic energies, gas phase; best shapes found; from a machine-learned potential, ±0.5 kcal/mol)

| isomer | energy |
|---|---|
| B/N=C\CCO | 0.0 |
| [BH3-][OH+]CCC#N | 21.5 |
| [BH3-][OH+]CC=C=N | 46.0 |

| isomer | energy |
|---|---|
| CC(=O)CC(N)(S)C#N | 0.0 |
| N#CC(N)(S)/C=C/CO | 18.6 |
| N#C[C@](N)(S)C[C@H]1CO1 | 26.9 |
| N=C1S[C@]1(N)C[C@H]1CO1 | 39.4 |
| N#C[C@]([NH3+])([S-])C[C@H]1CO1 | 43.2 |

| isomer | energy |
|---|---|
| CC(=O)P(Cl)C=S | 0.0 |
| CC(=O)PC(=S)Cl | 14.4 |
| CC(=O)/P=C(/S)Cl | 19.0 |
| C/C(O)=P\C(=S)Cl | 20.6 |
| CC(=O)[PH](Cl)=C=S | 35.6 |

| isomer | energy |
|---|---|
| C=CCC=C=C(N)N | 0.0 |
| C#CC(N)(N)CC=C | 5.5 |
| NC12CC=CC[C-]1[NH2+]2 | 24.9 |